Isomers, calculated energies in kcal/mol (electronic energies, gas phase; best shapes found; from a machine-learned potential, ±0.5 kcal/mol)

FC1(Br)CNC1=S  0
FC1=NCC1(S)Br  10
FC1(Br)NCC1=S  10
FC(=S)C1(Br)CN1  14
C=[NH+]/C(F)=C(\[S-])Br  18
F[C@@]12NC[C@]1(Br)S2  20
FC1(S)NC=C1Br  22

---

OC1=CC=NC1  0
OC1=CCN=C1  1
C/N=C/C=C=O  13
C/N=C\C=C=O  14
C=NCC=C=O  21
C=NC1C=C1O  58
C=N/C=C/[C]O  68